Computed reactions and their energies (gas phase, electronic energies; relative to separate molecules; products apart, ions in contact; ±0.03 eV)

reaction, reaction energy (eV)
CC(=O)OC(Br)C[O-] >> CC(=O)OC1CO1.[Br-]  -1.00
CC(=O)OC(Br)C[O-] >> C=C([O-])OC(Br)CO  -0.36
CC(=O)OC(Br)C[O-] >> CC(=O)O[C-](Br)CO  +0.60
C#CC(Br)=C=O.ClC1=NCC=N1 >> C#C/C(Br)=C(/[O-])N1CC=[N+]=C1Cl  -0.12
C#CC(Br)=C=O.ClC1=NCC=N1 >> O=C1C(Br)=C=CC2CN=C(Cl)N12  -1.05
C#CC(Br)=C=O.ClC1=NCC=N1 >> O=C=C(Br)C1=CC2CN1C(Cl)=N2  -0.89
C#CC(Br)=C=O.ClC1=NCC=N1 >> C=C(C(Br)=C=O)C1(Cl)N=CC=N1  -1.66
C#CC(Br)=C=O.ClC1=NCC=N1 >> C#CC(Br)C(=O)C1(Cl)N=CC=N1  -0.89
C/C=N/C(C)(C)C(C)O >> CC=O.CCN=C(C)C  +0.72
C/C=N/C(C)(C)C(C)O >> C=CO.CCN=C(C)C  +1.12
C/C=N/C(C)(C)C(C)O >> C=CNC(C)(C)C(C)O  +0.29
C/C=N/C(C)(C)C(C)O >> C.C/C=N/C(C)(C)C=O  +0.59
C/C=N/C(C)(C)C(C)O >> C/C=N/C(C)(O)C(C)C  -0.11
NC(P)NCO.O/C=C(\F)S >> OCN[C@H](P)N[C@@](F)(S)CO  -1.22
CC1=C=C([SiH3])N=CC1 >> C#N.C=C(C)C#C[SiH3]  -0.53
CC1=C=C([SiH3])N=CC1 >> CC1CC#CC([SiH3])=N1  +0.63
C=C1NC(=O)N=C(CC)O1 >> C=C1N=C(O)N=C(CC)O1  +0.27
C=C1NC(=O)N=C(CC)O1 >> C=C=N.CCC(=O)N=C=O  +1.24
C=C1NC(=O)N=C(CC)O1 >> CCc1nc(=O)nc(C)o1  -0.24
C=C1NC(=O)N=C(CC)O1 >> CCC1(N=C=O)CC(=N)O1  +0.43
C=C1NC(=O)N=C(CC)O1 >> CC=C=NC(=O)NC(C)=O  +0.53
C=C1NC(=O)N=C(CC)O1 >> C=C=NC(=O)NC(=O)CC  +0.60
C=C1NC(=O)N=C(CC)O1 >> C=C1NC(O)=N/C(=C\C)O1  +0.71
C=COC(C)(Br)OC(=S)Cl >> C=COC(=C)Br.O=C(S)Cl  +0.44
C=COC(C)(Br)OC(=S)Cl >> C=COC(=C)Br.Cl.O=C=S  -0.07
C=COC(C)(Br)OC(=S)Cl >> C=COC(C)=O.S=C(Cl)Br  -0.10
C=COC(C)(Br)OC(=S)Cl >> C[C@]1(Br)O[C@H]2C[C@@](Cl)(O1)S2  -0.40
C=COC(C)(Br)OC(=S)Cl >> C=COC(=C)Br.OC(=S)Cl  +0.79
C=COC(C)(Br)OC(=S)Cl >> C=CSC(=O)Cl.CC(=O)Br  -0.88
C=C(C)N(O)C/N=C\C >> C=NC(C)C/C(C)=N/O  -0.69